Calculated reactions, lowest barriers found (electronic energies, gas phase; from a machine-learned potential, ±0.5 kcal/mol)

Reactant: C[C@@H]1N2C(=O)[C@]12C
Product: C/C=C(/C)N=C=O
Reaction energy: -43.9 kcal/mol
Barrier: 27.7 kcal/mol

Reactant: C[C@@H]1N2C(=O)[C@]12C
Product: C/C=N\C(C)=C=O
Reaction energy: -12.1 kcal/mol
Barrier: 46.9 kcal/mol

Reactant: C[C@@H]1N2C(=O)[C@]12C
Product: C=C1C(=O)NC1C
Reaction energy: -28.8 kcal/mol
Barrier: 64.2 kcal/mol

* * *

Reactant: C/C(F)=C\C=C/O
Product: CC(F)/C=C\C=O
Reaction energy: -3.4 kcal/mol
Barrier: 30.1 kcal/mol

Reactant: C/C(F)=C\C=C/O
Product: C[C@@]1(F)C[C@H]1C=O
Reaction energy: 1.8 kcal/mol
Barrier: 53.0 kcal/mol

Reactant: C/C(F)=C\C=C/O
Product: O/C=C\[C@@H]1C[C@H]1F
Reaction energy: 15.1 kcal/mol
Barrier: 78.2 kcal/mol